Calculated reaction energies (gas phase, electronic energies; relative to separate molecules; products apart, ions in contact; closed-shell steps only)

From NC(=O)C1=C(S)C(=O)CO1
→ N/C(O)=C1\OCC(=O)C1=S: ΔE 48 ± 3 kJ/mol  ([1,5] hydrogen shift)
→ N=C(O)C1=C(S)C(=O)CO1: ΔE 51 ± 3 kJ/mol  ([1,3] hydrogen shift)
→ NC(=O)C(=O)/C(S)=C1\CO1: ΔE 154 ± 3 kJ/mol  ([1,5] shift of a group)
→ NC(=O)c1occ(O)c1S: ΔE 12 ± 3 kJ/mol  ([1,3] hydrogen shift)
→ N/C(O)=C1/OC=C(O)C1=S: ΔE 37 ± 3 kJ/mol

From N=C/C=C(Br)/N=C(/N)Cl
→ Cl.N=C=N/C(Br)=C/C=N: ΔE 76 ± 3 kJ/mol  (loss of hydrogen chloride)
→ N=C[C@H]1C(Br)=N[C@@]1(N)Cl: ΔE 63 ± 3 kJ/mol  (ring closure (ring of 4))
→ N=C/C=C(\Br)NC(=N)Cl: ΔE 23 ± 3 kJ/mol  ([1,3] hydrogen shift)
→ N/C(Cl)=N/C1(Br)C=CN1: ΔE 85 ± 3 kJ/mol  (ring closure (ring of 4))
→ N=C/C=C(Br)/N=C\NCl: ΔE 166 ± 3 kJ/mol

From CCNC(=S)OC(=O)N=O
→ CCNC(=O)SON=C=O: ΔE -22 ± 3 kJ/mol  ([3,3] sigmatropic shift)
→ CC/N=C(/S)OC(=O)N=O: ΔE 55 ± 3 kJ/mol  ([1,3] hydrogen shift)
→ C=C.NC(=S)OC(=O)N=O: ΔE 102 ± 9 kJ/mol  (loss of ethylene)

From CC(=S)C1(C)NN1
→ C/C([S-])=C(\C)[NH+]=N: ΔE -37 ± 2 kJ/mol  (ring opening)
→ CC(=N)NC(C)=S: ΔE -192 ± 2 kJ/mol
→ C=C(S)C1(C)NN1: ΔE 16 ± 2 kJ/mol  ([1,3] hydrogen shift)

From CC#C/C(CF)=C1/CS1
→ CC#C/C(=C\F)C(C)=S: ΔE -44 ± 3 kJ/mol
→ C=C=C=C(CF)C1CS1: ΔE 19 ± 3 kJ/mol  ([1,5] hydrogen shift)

From C=CONCF.NC1COC1=S
→ C[C@H](N[C@@H]1COC1=S)ONCF: ΔE -109 ± 4 kJ/mol  (addition)

From C=CO[SiH3].CCOPNC
→ C/C=[O+]/[SiH3].CCO[P-]NC: ΔE 170 ± 9 kJ/mol  (hydrogen transfer between molecules)